Loss of nitrogen, calculated (gas phase, electronic energies; products apart, ions in contact; closed-shell steps only)

barrier, reaction energy in kcal/mol
N=NCO/C(=N/O)C(N)S → CO/C(=N/O)C(N)S.N#N: 49 ± 1, -54 ± 1
CCC(CO)CSN=N → CCC(CO)CS.N#N: 27 ± 1, -55 ± 1
[N-]=[N+]=NC([O-])(CF)OO → N#N.[O-]/C(=N/CF)OO: 45 ± 1, -68 ± 1
[BH3-]N(CCC#C)[N+]#N → BNCCC#C.N#N: 20 ± 1, -95 ± 1
CCC(=O)P(Br)CNCN=N → CCC(=O)P(Br)CNC.N#N: 43 ± 1, -50 ± 1
C/N=C1\OC(=O)CC1(C)N=N → CNC1=C(C)CC(=O)O1.N#N: 41 ± 2, -45 ± 1
O=S(OSSF)N1NO1 → N#N.O=S(O)OSSF: 59 ± 1, -133 ± 1